Calculated reactions, lowest barriers found (electronic energies, gas phase; reactants and products apart; closed-shell steps only)

reaction, reaction energy, barrier (eV)
C1=CSNC1.C=C(N)[BH-]1C[NH2+]1>>N=C(CC1CNSC1)[BH-]1C[NH2+]1  -1.26 ± 0.03  1.57 ± 0.03
C1=CSNC1.C=C(N)[BH-]1C[NH2+]1>>N=C(CC1CCNS1)[BH-]1C[NH2+]1  -1.29 ± 0.03  1.67 ± 0.03
C#CC1(C#N)CNNC1>>C#CC(=C=N)CNN=C  +1.11 ± 0.03  2.31 ± 0.03
C#CC1(C#N)CNNC1>>C=C=C(C#N)CNN=C  +0.04 ± 0.03  2.35 ± 0.03
C#CC1(C#N)CNNC1>>C=C1N2CC1(C#N)CN2  +0.03 ± 0.03  3.53 ± 0.03
C#CC1(C#N)CNNC1>>C#CC12CNN(C1)C2=N  +1.21 ± 0.03  4.10 ± 0.03
BrCC#CC1=NCN1>>C=NC(=N)C#CCBr  -0.41 ± 0.02  1.14 ± 0.02
BrCC#CC1=NCN1>>C=N.N#CC#CCBr  -0.03 ± 0.02  2.18 ± 0.09
BrCC#CC1=NCN1>>BrC=C=C=C1NCN1  +0.56 ± 0.02  2.46 ± 0.03
BrCC#CC1=NCN1>>C=C=C=C1NCN1Br  +1.39 ± 0.02  2.58 ± 0.09
BrCC#CC1=NCN1>>NCN=C=C=C=CBr  +0.38 ± 0.02  2.79 ± 0.03
C[C@]1(CF)[C@H]2O[C@H]21>>C/C(=C\C=O)CF  -2.41 ± 0.02  0.89 ± 0.02
C[C@]1(CF)[C@H]2O[C@H]21>>[CH]O/C=C(/C)CF  +0.71 ± 0.02  1.65 ± 0.02
C[C@H](O)[C@@](C)(Cl)C(=O)F>>C[C@@H]1OC(=O)[C@]1(C)Cl.F  +0.54 ± 0.03  2.05 ± 0.03
C[C@H](O)[C@@](C)(Cl)C(=O)F>>C=C(C(=O)F)C(C)O.Cl  +0.66 ± 0.03  2.65 ± 0.03
C[C@H](O)[C@@](C)(Cl)C(=O)F>>C/C(Cl)=C(/O)F.C=CO  +1.95 ± 0.03  2.68 ± 0.03
C[C@H](O)[C@@](C)(Cl)C(=O)F>>C[C@@H](Cl)[C@](C)(O)C(=O)F  -0.11 ± 0.03  2.71 ± 0.03
C[C@H](O)[C@@](C)(Cl)C(=O)F>>C/C(Cl)=C(\O)F.C=CO  +2.07 ± 0.03  2.74 ± 0.03
C[C@H](O)[C@@](C)(Cl)C(=O)F>>C=CC(C)(Cl)C(=O)F.O  +0.77 ± 0.03  3.23 ± 0.03
C/C(C#C/N=C\C=C=S)=C/N>>C/C(=C/N)C1=C=NC=CC1=S  -0.32 ± 0.04  0.30 ± 0.03
O=CC=C=CCB(O)O>>O/C=C\C#CCB(O)O  +0.26 ± 0.03  1.85 ± 0.03
O=CC=C=CCB(O)O>>OB(O)C/C=C1/C=CO1  +0.77 ± 0.03  1.89 ± 0.03
O=CC=C=CCB(O)O>>O/C=C\C1=CC1B(O)O  +1.16 ± 0.03  2.55 ± 0.03
O=CC=C=CCB(O)O>>O=CCC1=CCB(O)O1  -0.58 ± 0.03  2.62 ± 0.03
O=CC=C=CCB(O)O>>C=C/C=C\C=O.O=BO  +0.74 ± 0.03  2.89 ± 0.09
O=CC=C=CCB(O)O>>OC=C=C=CCB(O)O  +0.98 ± 0.03  3.17 ± 0.03
O=CC=C=CCB(O)O>>O=C/C=C1/CCB(O)O1  -0.84 ± 0.03  3.24 ± 0.03
CCC=C=N.O=C1[C@@H]2O[C@H]12>>CC[C@H](C#N)[C@@]1(O)[C@H]2O[C@H]21  -2.04 ± 0.03  0.33 ± 0.03
CCC=C=N.O=C1[C@@H]2O[C@H]12>>CCC=C=NC(=O)C1CO1  -2.83 ± 0.03  0.66 ± 0.03
CCC=C=N.O=C1[C@@H]2O[C@H]12>>CC[C@H](C#N)O[C@@H]1[C@H]2O[C@H]21  -1.39 ± 0.03  1.46 ± 0.03
CCC=C=N.O=C1[C@@H]2O[C@H]12>>CC[C@H]1C(=N)C(=O)[C@@H]2O[C@H]12  -3.94 ± 0.03  1.49 ± 0.03
CC#CC=C=CCCF>>C=CC=C=CC#CC.F  +0.42 ± 0.03  2.69 ± 0.03
CC1=NOC=CCC1C(=O)O>>CC1=N[C@H](C=O)C[C@H]1C(=O)O  -2.00 ± 0.03  1.25 ± 0.09
CC1=NOC=CCC1C(=O)O>>CC1=NO[C@H]2CC[C@@H]1C(=O)O2  -0.44 ± 0.03  1.94 ± 0.03
CC1=NOC=CCC1C(=O)O>>CC1=NOC[C@H]2C[C@@H]1C(=O)O2  -0.24 ± 0.03  2.81 ± 0.04
N/C=C1/C(=O)N[C@H]2CO[C@@H]1S2>>N=CC1=CSC(CO)NC1=O  +0.24 ± 0.04  1.77 ± 0.03
N/C=C1/C(=O)N[C@H]2CO[C@@H]1S2>>N/C=C1/C(O)=N[C@H]2CO[C@@H]1S2  +0.35 ± 0.03  1.84 ± 0.03
N/C=C1/C(=O)N[C@H]2CO[C@@H]1S2>>COC1SC=NC(=O)/C1=C/N  +0.77 ± 0.03  4.62 ± 0.03
C/C=N/C(C)(C)/C(=C\F)SN>>C=CNC(C)(C)/C(=C\F)SN  +0.23 ± 0.03  3.06 ± 0.03
C/C=N/C(C)(C)/C(=C\F)SN>>CC1=NC(C)(C)[C@H](SN)[C@@H]1F  -1.03 ± 0.03  3.65 ± 0.03
C/C=N/C(C)(C)/C(=C\F)SN>>C/C=[N+](\C)[C-](C)/C(=C\F)SN  +1.65 ± 0.04  3.97 ± 0.03